[4+2] cycloaddition, calculated (electronic energies, gas phase; relative to separate molecules; machine-learned potential, ±4 kJ/mol)

(barrier, reaction energy; kJ/mol)
ClC1=CCN=N1.S=CC1CC=N1>>ClC1=NN2C[C@@H]1S[C@@H]2[C@H]1CC=N1  46  -118
C1=CCN=C1.SCN1C=C1Cl>>SCN1[C@@H]2N3C=C[C@H](C3)[C@@]21Cl  58  -195
ClC1=CCN=N1.S=CC1CC=N1>>S=C[C@@H]1C[C@H]2N3C[C@H](C(Cl)=N3)N12  103  -76
C=C=C(Cl)N=C.C=CC(O)(Cl)Br>>C=C1C(Cl)=NCC[C@@H]1[C@](O)(Cl)Br  125  -276
O=C1OCC1=S.ON=C=CBr>>O/N=C1/OC2=C(CO2)SC1Br  136  -75
Brc1ccncc1.COC(C)C=O>>CO[C@@H](C)[C@@H]1OC2(Br)C=CN1C=C2  205  133